Easiest reactions found, calculated (gas phase, electronic energies; reactants and products apart; machine-learned potential)

reactant: Cc1c[nH]sc1=O.N=C/C(Cl)=C\O
product: CC1=CNSC1(O)O/C=C(/Cl)C=N
reaction energy: 17.2 ± 0.9 kcal/mol
barrier: 32.3 ± 0.9 kcal/mol

reactant: Cc1c[nH]sc1=O.N=C/C(Cl)=C\O
product: CC1(NC/C(Cl)=C\O)C=NSC1=O
reaction energy: -1.5 ± 0.9 kcal/mol
barrier: 54.1 ± 0.9 kcal/mol

reactant: Cc1c[nH]sc1=O.N=C/C(Cl)=C\O
product: CC1=CNS[C@@H]1O[C@](Cl)(C=N)C=O
reaction energy: 17.0 ± 0.9 kcal/mol
barrier: 73.4 ± 0.9 kcal/mol

reactant: CC(=O)NCCl.CS
product: CSC(C)(O)NCCl
reaction energy: 2.7 ± 0.6 kcal/mol
barrier: 35.0 ± 0.6 kcal/mol

reactant: CC(=O)NCCl.CS
product: CSC(C)=O.NCCl
reaction energy: 2.1 ± 0.6 kcal/mol
barrier: 39.2 ± 0.6 kcal/mol

reactant: CC(=O)NCCl.CS
product: CC(O)(CS)NCCl
reaction energy: 2.6 ± 0.6 kcal/mol
barrier: 74.4 ± 0.6 kcal/mol

reactant: CC(=O)NCCl.CS
product: CC(=O)N(C)CCl.S
reaction energy: 1.9 ± 0.6 kcal/mol
barrier: 79.7 ± 0.6 kcal/mol

reactant: ClCSC1=CCO1
product: C=CC(=O)SCCl
reaction energy: -34.6 ± 0.5 kcal/mol
barrier: 23.7 ± 0.5 kcal/mol

reactant: ClCSC1=CCO1
product: S=C=CCOCCl
reaction energy: -7.5 ± 0.5 kcal/mol
barrier: 61.9 ± 2.1 kcal/mol

reactant: ClCSC1=CCO1
product: C#CSCCl.C=O
reaction energy: 22.9 ± 0.5 kcal/mol
barrier: 66.2 ± 0.6 kcal/mol

reactant: CS.NC(=O)CC=O
product: CSC(O)CC(N)=O
reaction energy: -14.1 ± 0.6 kcal/mol
barrier: 35.3 ± 0.6 kcal/mol